Partners for COC(=O)/C=C/[SiH3]: lowest calculated barriers found (electronic energies, gas phase; reactants and products apart; ±2 kJ/mol)

barrier and reaction energy in kJ/mol
isoprene → COC(=O)[C@H]1CC(C)=CC[C@@H]1[SiH3]   77   -174
hydrogen sulfide → CO/C(O)=C/C([SiH3])S   110   28
silane → CO/C(=C/C[SiH3])O[SiH3]   144   -111
ammonia → COC(=O)/C=C/[SiH2]N.[H][H]   178   -32